Computed reactions and their energies (gas phase, no zero-point energy; reactants and products apart; ±3 kJ/mol)

C=CC/[CH:1]=[CH:2]/CCl.C[N+](=[CH2:3])[O-:4] → C=CC[C@@H:1]1[C@@H:2](CCl)[O:4]N(C)[CH2:3]1 ([3+2] cycloaddition): formed C1–C3, C2–O4; ΔE = -137 kJ/mol

C=CC/[CH:1]=[CH:2]/CCl.C=[N+:3](C)[O-:4] → C=CC[C@@H:1]1[C@@H:2](CCl)[O:4]1.C=[N:3]C (exchange): broken N3–O4; formed C1–O4, C2–O4; ΔE = -87 kJ/mol